Calculated relative energies of isomers, kcal/mol (electronic energies, gas phase; best shapes found; machine-learned potential, ±0.6 kcal/mol)

CP1CCC(O)C1=S < C/P=C1\SCCC1O < CPC(=S)C(C)C=O < C[C@H]1[C@@H](O)C(=S)P1C < CPC(=S)C/C=C/O < C=CC(O)C(=S)PC
0, 2, 14, 16, 24, 25